Calculated reactions, lowest barriers found (electronic energies, gas phase; reactants and products apart)

reaction, barrier, reaction energy (kJ/mol)
Cl.N#CCC=O>>N#CCC(O)Cl,116 ± 2,-52 ± 2
Cl.N#CCC=O>>N=C(Cl)CC=O,151 ± 2,-20 ± 2
Cl.N#CCC=O>>CC#N.O=CCl,243 ± 2,-17 ± 2
Cl.N#CCC=O>>N#CCC(=O)Cl.[H][H],252 ± 2,39 ± 2
Cl.N#CCC=O>>OC1CC(Cl)=N1,255 ± 2,47 ± 2
Cl.N#CCC=O>>OC1C/C1=N/Cl,288 ± 2,216 ± 2
CCC(N)(OC#N)C(=O)F>>CCC(=N)C(=O)F.N=C=O,43 ± 3,-42 ± 3
CCC(N)(OC#N)C(=O)F>>C/C=C(\N)C(=O)F.N=C=O,73 ± 3,-54 ± 3
CCC(N)(OC#N)C(=O)F>>CCC(=N)OC#N.F.[C-]#[O+],238 ± 3,83 ± 3
C=C(C1CCC1)C1CO1>>C=C(CC=O)C1CCC1,217 ± 9,-91 ± 2
C=C(C1CCC1)C1CO1>>C=C(C(C)=O)C1CCC1,263 ± 9,-126 ± 2
C=C(C1CCC1)C1CO1>>C/C(=C\C=O)C1CCC1,272 ± 9,-110 ± 2